Calculated start, saddle point and product (gas phase, no zero-point energy; ±0.6 kcal/mol)

CCNC(=S)C(C)N=C=N → CC/N=C(/S)C(C)N=C=N ([1,3] hydrogen shift)

Start (Å)
C -0.893 -1.994 -2.550
C -0.345 -1.472 -1.236
N -0.217 -0.023 -1.313
C 0.217 0.822 -0.368
S 0.300 2.448 -0.626
C 0.540 0.186 0.982
C -0.719 0.206 1.847
N 1.658 0.831 1.634
C 1.619 1.957 2.104
N 1.680 2.990 2.759
H -0.223 -1.743 -3.372
H -1.874 -1.570 -2.759
H -0.991 -3.076 -2.511
H -1.013 -1.744 -0.418
H 0.629 -1.921 -1.034
H -0.481 0.421 -2.179
H 0.847 -0.845 0.816
H -1.013 1.238 2.033
H -1.544 -0.304 1.350
H -0.516 -0.285 2.796
H 1.865 3.839 2.242

Saddle point (Å), 37.1 kcal/mol above the start
C -0.209 -1.937 -2.683
C -0.729 -1.586 -1.300
N -0.771 -0.142 -1.141
C -0.337 0.565 -0.142
S -0.628 2.228 -0.510
C 0.281 0.067 1.138
C -0.628 0.372 2.322
N 1.612 0.640 1.298
C 1.822 1.816 1.552
N 2.151 2.927 1.946
H 0.809 -1.575 -2.812
H -0.833 -1.482 -3.449
H -0.216 -3.016 -2.827
H -1.743 -1.971 -1.172
H -0.102 -2.043 -0.533
H -1.090 1.125 -1.632
H 0.422 -1.009 1.062
H -0.775 1.447 2.415
H -1.599 -0.101 2.185
H -0.173 -0.008 3.234
H 2.266 3.649 1.247

Product (Å), 13.1 kcal/mol from the start
C -0.122 -2.187 -2.534
C -0.666 -1.716 -1.196
N -0.810 -0.270 -1.224
C -0.404 0.485 -0.293
S -0.621 2.245 -0.478
C 0.233 0.102 1.038
C -0.677 0.455 2.208
N 1.554 0.708 1.159
C 1.787 1.858 1.487
N 2.147 2.938 1.941
H 0.872 -1.778 -2.705
H -0.770 -1.856 -3.342
H -0.056 -3.274 -2.557
H -1.662 -2.133 -1.039
H -0.026 -2.082 -0.391
H -1.180 2.120 -1.685
H 0.397 -0.971 1.033
H -0.846 1.530 2.261
H -1.642 -0.039 2.095
H -0.217 0.126 3.138
H 2.238 3.705 1.288

Bond lengths, start to saddle to product (Å; atoms in order): N3–H16 1.01, 1.40, 2.46; S5–H16 2.67, 1.64, 1.34


CC(=O)N[SiH3] → CC(=N)O[SiH3] ([1,3] shift of a group)

Start (Å)
C -1.131 0.827 1.439
C -0.081 0.022 0.721
O 0.709 -0.696 1.309
N -0.017 0.119 -0.642
Si 1.199 -0.829 -1.468
H -1.680 0.166 2.105
H -0.635 1.578 2.049
H -1.825 1.320 0.763
H -0.681 0.710 -1.109
H 0.950 -0.552 -2.896
H 1.025 -2.260 -1.193
H 2.553 -0.389 -1.106

Saddle point (Å), 14.9 kcal/mol above the start
C -1.034 0.790 1.485
C -0.188 0.236 0.398
O 0.921 -0.374 0.656
N -0.387 0.243 -0.883
Si 1.251 -0.834 -1.145
H -1.371 -0.028 2.117
H -0.431 1.455 2.098
H -1.892 1.326 1.091
H -1.199 0.659 -1.308
H 1.403 -0.293 -2.524
H 0.634 -2.167 -1.228
H 2.684 -0.992 -0.785

Product (Å), 3.3 kcal/mol from the start
C -0.946 0.832 1.422
C -0.398 0.258 0.155
O 0.808 -0.321 0.323
N -0.912 0.251 -1.005
Si 1.531 -1.001 -1.031
H -1.072 0.038 2.155
H -0.237 1.549 1.831
H -1.900 1.319 1.245
H -1.815 0.710 -1.018
H 1.794 0.010 -2.062
H 0.738 -2.118 -1.561
H 2.799 -1.508 -0.484

Bond lengths, start to saddle to product (Å; atoms in order): N4–Si5 1.75, 1.98, 2.75; O3–Si5 2.82, 1.89, 1.68


C=C[C@@]1(O)C[C@@]1(C)P → C/C=C(/O)CC(C)=P

Start (Å)
C 2.450 -0.843 -0.109
C 1.320 -0.610 -0.775
C -0.039 -0.652 -0.184
O -0.865 -1.595 -0.828
C -0.285 -0.411 1.279
C -0.771 0.594 0.248
C -2.259 0.673 -0.017
P 0.012 2.253 0.259
H 3.407 -0.815 -0.607
H 2.445 -1.057 0.951
H 1.348 -0.409 -1.840
H -0.437 -2.450 -0.740
H 0.549 -0.139 1.910
H -1.042 -1.026 1.744
H -2.453 1.141 -0.983
H -2.744 1.272 0.753
H -2.706 -0.317 -0.032
H 1.352 1.840 0.414
H 0.137 2.426 -1.140

Saddle point (Å), 24.3 kcal/mol above the start
C 2.165 0.099 -0.728
C 1.129 -0.747 -1.078
C 0.062 -1.086 -0.248
O -0.907 -1.857 -0.827
C -0.157 -0.626 1.142
C -0.717 0.634 0.552
C -2.159 0.650 0.123
P 0.246 2.089 0.402
H 2.929 0.314 -1.462
H 2.471 0.196 0.305
H 1.016 -1.050 -2.112
H -1.422 -2.283 -0.138
H 0.756 -0.478 1.712
H -0.866 -1.242 1.697
H -2.419 1.614 -0.308
H -2.816 0.482 0.982
H -2.381 -0.125 -0.616
H 1.168 1.835 1.451
H 1.319 1.460 -0.549

Product (Å), -12.4 kcal/mol from the start
C 2.199 -0.043 -0.915
C 1.072 -1.008 -1.093
C 0.041 -1.152 -0.259
O -0.967 -2.024 -0.608
C -0.168 -0.368 1.011
C -0.841 0.957 0.748
C -2.186 0.882 0.083
P -0.201 2.462 1.127
H 3.160 -0.545 -1.036
H 2.189 0.432 0.064
H 1.071 -1.626 -1.982
H -1.497 -2.215 0.167
H 0.779 -0.215 1.520
H -0.799 -0.956 1.689
H -2.594 1.871 -0.115
H -2.892 0.340 0.718
H -2.115 0.334 -0.858
H 1.012 2.001 1.704
H 2.156 0.753 -1.661

Changing bonds at start, saddle and product (Å; atoms numbered as listed): C3–C6 1.51, 2.05, 2.50; P8–H19 1.42, 1.57, 4.03; C1–H19 4.14, 1.61, 1.09